Calculated reactions (gas phase, no zero-point energy; relative to separate molecules; closed-shell steps only)

C[CH:1]([Br:2])[OH:3].C[N+](=[CH2:4])[O-:5]>>CN([CH2:4][Br:2])[OH:5].C[CH:1]=[O:3]
broken C1–Br2, O3–H6; formed Br2–C4, H6–O5
barrier -19 ± 2 kJ/mol

C[CH:1](O)[Br:2].C[N+](=[CH2:3])[O-:4]>>CN([CH2:3][Br:2])[O:4][CH:1](C)O
broken C1–Br2; formed C1–O4, Br2–C3
barrier 79 ± 3 kJ/mol

C=[N+:2]([CH3:3])[O-:4].CC(Br)[OH:1]>>C=[N:2][OH:4].CC(Br)[O:1][CH3:3]
broken O1–H5, N2–C3; formed O1–C3, H5–O4
barrier 274 ± 3 kJ/mol

CC(C)(CCl)/C(=C/[CH3:1])[CH2:2][NH2:3]>>CC(C)(CCl)C(C=[CH2:1])=[CH2:2].[NH3:3]
broken C1–H4, C2–N3; formed N3–H4
barrier 212 ± 3 kJ/mol

CC(C)(CCl)/[C:2](C[NH2:3])=[CH:1]/C>>CC(C)(CCl)[C:2]1([CH2:1]C)C[NH:3]1
broken N3–H4; formed C1–H4, C2–N3
barrier 323 ± 3 kJ/mol

C/C=[C:1](/C(C)(C)CCl)[CH2:2][NH2:3]>>C/C=[CH:1]\C(C)(C)CCl.[CH2:2]=[NH:3]
broken C1–C2, N3–H4; formed C1–H4
barrier 324 ± 9 kJ/mol

[CH3:1][CH2:2][Br:3].[N+](#[CH:4])[O-:5]>>N(=[CH:4]/[Br:3])/[OH:5].[CH2:1]=[CH2:2]
broken C1–H6, C2–Br3; formed Br3–C4, H6–O5
barrier 185 ± 3 kJ/mol

BrC[CH3:1].[N+](#[CH:2])[O-:3]>>BrC[CH2:1]/[CH:2]=N\[OH:3]
broken C1–H4; formed C1–C2, H4–O3
barrier 203 ± 2 kJ/mol

C[CH2:1][Br:2].[N+](#[CH:3])[O-:4]>>C[CH2:1][O:4]/N=[CH:3]\[Br:2]
broken C1–Br2; formed C1–O4, Br2–C3
barrier 206 ± 2 kJ/mol

CCBr.[N+](#[CH:1])[O-:2]>>CCBr.[N+](#[C-:1])[OH:2]
broken C1–H3; formed O2–H3
barrier 281 ± 2 kJ/mol

CC(Br)[CH2:1]C=[CH2:2].[CH:3]#[N:4]>>CC(Br)/[CH:1]=C\[CH2:2][CH:3]=[NH:4]
broken C1–H5; formed C2–C3, H5–N4
barrier 144 ± 2 kJ/mol

CC(Br)[CH2:1]C=[CH2:2].[CH:3]#[N:4]>>CC(Br)/[CH:1]=C/[CH2:2][N:4]=[CH2:3]
broken C1–H5; formed C2–N4, H5–C3
barrier 183 ± 2 kJ/mol

CC(Br)C[CH:1]=[CH2:2].[CH:3]#[N:4]>>C[C@H](Br)C[C@@H:1]([CH3:2])[N+:4]#[C-:3]
broken C3–H5; formed C1–N4, C2–H5
barrier 262 ± 2 kJ/mol

C=C[CH2:1]C(C)Br.[CH:2]#[N:3]>>C=C[C@H:1]([C@H](C)Br)[CH:2]=[NH:3]
broken C1–H4; formed C1–C2, H4–N3
barrier 370 ± 3 kJ/mol

C[CH:1](Br)[CH2:2]C=[CH2:3].[CH:4]#[N:5]>>C[CH:1](Br)/[CH:4]=[N:5]\[CH2:3]C=[CH2:2]
broken C1–C2; formed C1–C4, C3–N5
barrier 381 ± 2 kJ/mol

C=CC[CH:1](C)Br.[CH:2]#[N:3]>>C=CC[C:1](C)(Br)[CH:2]=[NH:3]
broken C1–H4; formed C1–C2, H4–N3
barrier 389 ± 2 kJ/mol

CC(C=[CH2:3])=[CH2:2].C[CH2:1]Br>>CC(=C[CH2:3][CH:1](C)Br)[CH3:2]
broken C1–H4; formed C1–C3, H4–C2
barrier 226 ± 9 kJ/mol

BrC[CH3:1].CC(C=[CH2:3])=[CH2:2]>>CC(=C[CH2:3][CH2:1]CBr)[CH3:2]
broken C1–H4; formed C1–C3, H4–C2
barrier 226 ± 9 kJ/mol

C=C[C:3](C)=[CH2:2].C[CH2:1]Br>>C=C[C:3](C)([CH:1](C)Br)[CH3:2]
broken C1–H4; formed C1–C3, H4–C2
barrier 230 ± 9 kJ/mol

BrC[CH3:1].CC(C=[CH2:3])=[CH2:2]>>C/C(=C/[CH3:3])[CH2:2][CH2:1]CBr
broken C1–H4; formed C1–C2, H4–C3
barrier 233 ± 9 kJ/mol

BrC[CH3:1].C=C[C:3](C)=[CH2:2]>>C=C[CH:3](C)[CH2:2][CH2:1]CBr
broken C1–H4; formed C1–C2, H4–C3
barrier 377 ± 3 kJ/mol

CC(=O)[CH2:1][CH:2](Br)[S:3]C>>CC(=O)/[CH:1]=[CH:2]/Br.C[SH:3]
broken C1–H4, C2–S3; formed S3–H4
barrier 275 ± 2 kJ/mol

CC(=O)C[CH:1]([Br:2])[S:3][CH3:4]>>CC(=O)C[CH:1]([S:3][Br:2])[CH3:4]
broken C1–Br2, S3–C4; formed C1–C4, Br2–S3
barrier 279 ± 3 kJ/mol

CSC(Br)CC([CH3:1])=[O:2]>>CSC(Br)CC(=[CH2:1])[OH:2]
broken C1–H3; formed O2–H3
barrier 293 ± 2 kJ/mol

O=[C:1](CC(Br)S[CH3:3])[CH3:2]>>O=[C:1]1CC(Br)S[CH2:3]1.[CH4:2]
broken C1–C2, C3–H4; formed C1–C3, C2–H4
barrier 392 ± 2 kJ/mol

C[C:1]1=[C:2]([CH3:3])SC(F)(Cl)S1>>C[C@:1]12S[C@](F)(Cl)S[C@H:2]1[CH2:3]2
broken C3–H4; formed C1–C3, C2–H4
barrier 335 ± 3 kJ/mol

CC1=[C:2]([CH3:1])[S:3]C(F)(Cl)S1>>CC(SC(F)(Cl)[SH:3])=[C:2]=[CH2:1]
broken C1–H4, C2–S3; formed S3–H4
barrier 368 ± 3 kJ/mol

CC(Br)[C:1]#[N:2].[BrH:3]>>CC(Br)[C:1](=[NH:2])[Br:3]
broken Br3–H4; formed C1–Br3, N2–H4
barrier 128 ± 2 kJ/mol

CC[C@](C)(N)[C@H:1]([SH:2])[Br:3]>>CCC(C)(N)[CH:1]=[S:2].[BrH:3]
broken C1–Br3, S2–H4; formed Br3–H4
barrier 155 ± 2 kJ/mol

CC[C@](C)(N)[C@H:1]([SH:2])[Br:3]>>CCC(C)(N)[CH-:1][SH+:2][Br:3]
broken C1–Br3; formed S2–Br3
barrier 163 ± 3 kJ/mol

CC[C@@:1](N)([CH3:2])[C@H:3](S)[Br:4]>>CC[C@@:1](N)([C@@H:3](S)[CH3:2])[Br:4]
broken C1–C2, C3–Br4; formed C1–Br4, C2–C3
barrier 216 ± 2 kJ/mol

CC[C@](C)([NH2:1])[C@H:2](S)Br>>CCC(C)([NH3+:1])[C-:2](S)Br
broken C2–H3; formed N1–H3
barrier 252 ± 2 kJ/mol

CC[C@:1](C)(N)[C@@H:2](Br)[SH:3]>>Br[CH:2]=[S:3].CC[CH:1](C)N
broken C1–C2, S3–H4; formed C1–H4
barrier 313 ± 3 kJ/mol

OC([CH2:3]C(Br)C[c:1]1scc[cH:2]1)=[O:4]>>OC1=[CH:3][C@@H](Br)C[C@:1]2(SC=C[CH2:2]2)[O:4]1
broken C3–H5; formed C1–O4, C2–H5
barrier 277 ± 4 kJ/mol

O=[C:2]([CH2:1]C(Br)Cc1cccs1)[OH:3]>>BrC(Cc1cccs1)[CH3:1].O=[C:2]=[O:3]
broken C1–C2, O3–H4; formed C1–H4
barrier 319 ± 4 kJ/mol

O=[C:2]([CH2:1]C(Br)Cc1cccs1)[OH:3]>>O=[C:2]=[CH:1]C(Br)Cc1cccs1.[OH2:3]
broken C1–H4, C2–O3; formed O3–H4
barrier 329 ± 4 kJ/mol

C=C(N=N)[C:1]1([SiH3:2])N=C(C)C=[CH:3]1>>C=C(N=N)[C:1]1=NC(C)=C[CH:3]1[SiH3:2]
broken C1–Si2; formed Si2–C3
barrier 50 ± 3 kJ/mol

C=[C:1](N=N)[C:2]1([SiH3])N=C(C)C=[CH:3]1>>C=[C:1](N=N)[CH:3]1C=C(C)N=[C:2]1[SiH3]
broken C1–C2; formed C1–C3
barrier 178 ± 3 kJ/mol

C=C(N=[NH:1])C1([SiH3:2])C=CC(C)=N1>>C=C1[N-][NH2+:1][SiH2:2]C12C=CC(C)=N2
broken Si2–H3; formed N1–Si2, N1–H3
barrier 194 ± 9 kJ/mol

C=[C:1](N=[NH:2])[C:3]1([SiH3])C=C[C:4](C)=N1>>C=[C:1]=N[NH:2][C:4]1(C)C=C[C:3]([SiH3])=N1
broken C1–C3; formed N2–C4
barrier 216 ± 3 kJ/mol

CC1=NC(C(N=[NH:2])=[CH2:1])([SiH3:3])C=C1>>CC1=NC2(C=C1)C([CH3:1])=N[NH:2][SiH2:3]2
broken Si3–H4; formed C1–H4, N2–Si3
barrier 221 ± 3 kJ/mol

CC1=N[C:5]([C:2](=[CH2:1])[N:3]=[NH:4])([SiH3:6])C=C1>>CC1=N/[C:5](=[C:2](/[CH3:1])[SiH3:6])C=C1.[N:3]#[N:4]
broken C2–N3, N4–H7, C5–Si6; formed C1–H7, C2–Si6
barrier 268 ± 3 kJ/mol

ClC[CH2:1][CH:2](c1ccc(Cl)cc1)[Br:3]>>ClC/[CH:1]=[CH:2]/c1ccc(Cl)cc1.[BrH:3]
broken C1–H4, C2–Br3; formed Br3–H4
barrier 211 ± 4 kJ/mol

ClC[CH2:1]C(Br)[c:2]1cc[c:3](Cl)cc1>>ClC[C@@H:1]1[C@@H](Br)[C@:2]12C=C[C@@H:3](Cl)C=C2
broken C1–H4; formed C1–C2, C3–H4
barrier 392 ± 4 kJ/mol

Clc1ccc([CH:2](Br)[CH2:1][CH2:3]Cl)cc1>>Cl[CH3:3].Clc1ccc([C:2](Br)=[CH2:1])cc1
broken C1–C3, C2–H4; formed C3–H4
barrier 396 ± 9 kJ/mol